Computed reactant, transition state and product (gas phase, electronic energies; ±3 kJ/mol)

C[C@@H]1[C@H]2CN=C(N=O)[C@@H]1CN2 → C[C@@H]1[C@H]2C=N/C(=N/[O-])[C@@H]1C[NH2+]2 (hydrogen shift)

22
reactant, positions in Å
C 2.095 0.729 0.083
C 0.694 0.391 0.556
C 0.380 -1.109 0.536
C -0.901 -1.348 1.331
N -1.972 -0.391 1.066
C -1.718 0.564 0.269
N -2.878 1.431 0.034
O -2.668 2.283 -0.804
C -0.407 0.829 -0.418
C -0.248 -0.180 -1.568
N 0.146 -1.432 -0.885
H 2.315 0.270 -0.881
H 2.836 0.371 0.797
H 2.222 1.805 -0.026
H 0.524 0.817 1.548
H 1.181 -1.731 0.935
H -1.298 -2.337 1.103
H -0.711 -1.311 2.406
H -0.349 1.861 -0.751
H -1.178 -0.311 -2.117
H 0.514 0.159 -2.272
H 0.986 -1.806 -1.299

22
transition state, 211 kJ/mol above the reactant
C 2.100 0.804 0.029
C 0.717 0.479 0.572
C 0.450 -1.008 0.715
C -0.907 -1.324 1.349
N -1.892 -0.383 1.216
C -1.719 0.604 0.380
N -2.838 1.420 0.186
O -2.677 2.303 -0.665
C -0.433 0.825 -0.380
C -0.298 -0.240 -1.476
N 0.077 -1.463 -0.698
H 2.303 0.286 -0.909
H 2.870 0.509 0.740
H 2.200 1.873 -0.154
H 0.567 0.972 1.532
H 1.266 -1.610 1.106
H -0.888 -1.956 -0.003
H -0.946 -1.908 2.260
H -0.407 1.833 -0.786
H -1.228 -0.412 -2.009
H 0.483 0.001 -2.198
H 0.761 -2.050 -1.166

22
product, 120 kJ/mol relative to the reactant
C 2.109 0.732 0.026
C 0.727 0.471 0.602
C 0.390 -1.007 0.779
C -0.865 -1.155 1.580
N -1.866 -0.343 1.371
C -1.745 0.624 0.434
N -2.855 1.292 0.076
O -2.699 2.088 -0.903
C -0.441 0.865 -0.300
C -0.343 -0.136 -1.437
N 0.046 -1.413 -0.689
H 2.285 0.190 -0.906
H 2.885 0.430 0.729
H 2.241 1.792 -0.189
H 0.628 0.961 1.571
H 1.206 -1.646 1.108
H -0.743 -2.054 -0.641
H -0.938 -1.915 2.345
H -0.423 1.889 -0.669
H -1.292 -0.294 -1.941
H 0.438 0.074 -2.164
H 0.820 -1.888 -1.141

Bond lengths, start to saddle to product (Å; atoms in order): C4–H17 1.09, 1.49, 2.40; N11–H17 2.62, 1.29, 1.02